Loss of water, calculated barrier and reaction energy (gas phase, no zero-point energy; products apart; closed-shell steps only; ±3 kJ/mol)

(barrier, reaction energy; kJ/mol)
CC[C@H]([C@@H](C)O)[C@@H](C)CO>>C=C(C)[C@H](CC)[C@@H](C)O.O  290  +27
COC(O)(O)C(C)(F)S>>COC(=O)C(C)(F)S.O  178  +3
C[C@H]1[Si@H](C)[C@](C)(O)C1(C)C>>C=C1[Si@@H](C)[C@H](C)C1(C)C.O  264  +49
CCN(O)C(Cl)OC>>CC/N=C(\Cl)OC.O  273  -132
C[C@H](O)[C@H]1C=CCN1>>C/C=C1/C=CCN1.O  309  +25
COC[C@H](C)[C@H](N)O>>COCC(C)C=N.O  237  +53
CC/C=C(\F)C(O)Cl>>C/C=C/C(F)=C\Cl.O  379  +51
CC(CNO)N(O)CF>>C/C(CNO)=N\CF.O  276  -97
C#C[C@H](F)O[C@H](O)NO>>C#CC(F)OC(=N)O.O  290  -150
CC(CNO)N(O)CF>>CC(CNO)/N=C\F.O  258  -106